Lowest calculated barriers found (gas phase, no zero-point energy; products apart; ±0.6 kcal/mol)

From CCP(C)C(C)C=O

| product | barrier (kcal/mol) | reaction energy (kcal/mol) | kind |
|---|---|---|---|
| C/C=C/O.C/C=P/C | 48.4 | 35.7 |  |
| CCP(C)/C(C)=C\O | 69.3 | 4.3 | [1,3] hydrogen shift |
| C=CP(C)CC.C=O | 81.0 | 33.0 | loss of formaldehyde |

From C=C[SiH2]CC(O)Cl

| product | barrier (kcal/mol) | reaction energy (kcal/mol) | kind |
|---|---|---|---|
| C=C[SiH2]CC=O.Cl | 25.4 | 9.6 | loss of hydrogen chloride |
| ClC1C[SiH2]CCO1 | 65.0 | -10.7 |  |

From CSCc1co[nH][nH]o1

| product | barrier (kcal/mol) | reaction energy (kcal/mol) | kind |
|---|---|---|---|
| CSCC(=O)C=O.N=N | 2.9 | -49.3 | retro-[4+2] cycloaddition |